Calculated start, saddle point and product (gas phase, no zero-point energy; from a machine-learned potential, ±3 kJ/mol)

C=C(F)C#CC(=C)CC → C=C.C=C=C=CC(=C)F (loss of ethylene)

18
reactant, positions in Å
C 0.46 -2.18 3.25
C -0.12 -1.16 2.64
F -0.99 -0.38 3.32
C 0.06 -0.76 1.28
C 0.21 -0.43 0.13
C 0.33 -0.01 -1.23
C 1.37 -0.40 -1.98
C -0.75 0.90 -1.74
C -0.80 2.23 -0.99
H 0.25 -2.40 4.28
H 1.15 -2.80 2.70
H 1.45 -0.09 -3.01
H 2.14 -1.05 -1.58
H -1.71 0.39 -1.64
H -0.58 1.08 -2.80
H -1.62 2.85 -1.36
H 0.13 2.77 -1.11
H -0.97 2.06 0.08

18
transition state, 263 kJ/mol above the reactant
C 0.45 -1.31 3.18
C -0.06 -0.31 2.47
F -0.71 0.69 3.12
C -0.03 -0.11 1.04
C 0.43 -0.78 0.03
C 0.45 -0.58 -1.30
C 0.89 -1.16 -2.41
C -0.42 1.10 -1.72
C -0.92 1.86 -0.67
H 0.36 -1.33 4.25
H 0.97 -2.10 2.66
H 0.73 -0.71 -3.38
H 1.40 -2.11 -2.37
H -1.14 0.62 -2.37
H 0.46 1.49 -2.23
H -1.97 1.82 -0.42
H -0.35 2.69 -0.27
H -0.52 0.87 0.63

18
product, 144 kJ/mol relative to the reactant
C 0.67 -1.71 2.83
C 0.09 -0.59 2.40
F -0.49 0.24 3.29
C -0.04 -0.10 1.04
C 0.43 -0.74 -0.03
C 0.87 -1.34 -1.05
C 1.34 -1.97 -2.12
C -0.94 2.03 -1.75
C -1.46 2.90 -0.89
H 0.69 -1.95 3.88
H 1.13 -2.37 2.12
H 1.21 -1.55 -3.10
H 1.85 -2.91 -2.03
H -1.53 1.23 -2.18
H 0.10 2.08 -2.05
H -2.50 2.85 -0.59
H -0.86 3.69 -0.46
H -0.55 0.84 0.90

Changing bonds at start, saddle and product (Å; atoms numbered as listed): C6-C8 1.51, 1.93, 3.89; C9-H18 1.09, 1.69, 2.88; C4-H18 3.24, 1.17, 1.08